Lowest calculated barriers found (gas phase, electronic energies; products apart; closed-shell steps only)

reactant: CSC(=C(C)C)C(C)(Br)OO
product: Br.C=C(C)/C(SC)=C(\C)OO
barrier: 133 ± 3 kJ/mol
reaction energy: +78 ± 3 kJ/mol

reactant: CSC(=C(C)C)C(C)(Br)OO
product: CS[C@@]1(C(C)C)OO[C@]1(C)Br
barrier: 277 ± 4 kJ/mol
reaction energy: +3 ± 3 kJ/mol

reactant: CSC(=C(C)C)C(C)(Br)OO
product: C.C=C(C)C(=S)C(C)(Br)OO
barrier: 297 ± 3 kJ/mol
reaction energy: +78 ± 3 kJ/mol

* * *

reactant: CC[C@@H](NC)[C@H](C)CCN
product: C=N.CCC(NC)C(C)C
barrier: 439 ± 3 kJ/mol
reaction energy: +86 ± 3 kJ/mol

reactant: CC[C@@H](NC)[C@H](C)CCN
product: CNC[C@H](C)[C@H](C)CCN
barrier: 510 ± 3 kJ/mol
reaction energy: +5 ± 3 kJ/mol

* * *

reactant: CC(C)C(N)C(=O)CN
product: CC(C)[C@@H](N)[C@@]1(O)CN1
barrier: 274 ± 3 kJ/mol
reaction energy: +74 ± 3 kJ/mol

reactant: CC(C)C(N)C(=O)CN
product: CC(C)/C(N)=C(\O)CN
barrier: 305 ± 3 kJ/mol
reaction energy: +40 ± 3 kJ/mol

reactant: CC(C)C(N)C(=O)CN
product: CC(C)=CC(=O)CN.N
barrier: 331 ± 3 kJ/mol
reaction energy: +46 ± 3 kJ/mol

* * *

reactant: BOC=C=C(C)CC
product: BOCC#CC.C=C
barrier: 246 ± 2 kJ/mol
reaction energy: +116 ± 2 kJ/mol

reactant: BOC=C=C(C)CC
product: BO.C#CC(=C)CC
barrier: 306 ± 3 kJ/mol
reaction energy: +54 ± 2 kJ/mol

reactant: BOC=C=C(C)CC
product: BO.C#C/C(C)=C/C
barrier: 308 ± 3 kJ/mol
reaction energy: +48 ± 2 kJ/mol

reactant: BOC=C=C(C)CC
product: BO.C#C/C(C)=C\C
barrier: 315 ± 3 kJ/mol
reaction energy: +41 ± 2 kJ/mol

reactant: BOC=C=C(C)CC
product: BO/C=C(\C)C(=C)C
barrier: 379 ± 2 kJ/mol
reaction energy: -77 ± 2 kJ/mol

* * *

reactant: C[C@@H]1[C@@H]2CCCN[C@@H]12
product: CC1C=NCCCC1
barrier: 224 ± 9 kJ/mol
reaction energy: -172 ± 2 kJ/mol

* * *

reactant: CC(C)C1CCSN1
product: C=C.CC(C)/C=[NH+]/[S-]
barrier: 198 ± 2 kJ/mol
reaction energy: +179 ± 3 kJ/mol

reactant: CC(C)C1CCSN1
product: CC(C)C(N)CC=S
barrier: 310 ± 2 kJ/mol
reaction energy: +33 ± 2 kJ/mol

reactant: CC(C)C1CCSN1
product: CCS/N=C/C(C)C
barrier: 416 ± 2 kJ/mol
reaction energy: +35 ± 2 kJ/mol

* * *

reactant: CC1=C(C(=O)F)OCOC1
product: C=C1COCOC1=C=O.F
barrier: 283 ± 3 kJ/mol
reaction energy: +185 ± 3 kJ/mol

reactant: CC1=C(C(=O)F)OCOC1
product: O=C(F)[C@@]12C[C@@H]1COCO2
barrier: 294 ± 9 kJ/mol
reaction energy: +46 ± 3 kJ/mol

reactant: CC1=C(C(=O)F)OCOC1
product: CC1=C(F)OCOC1.[C-]#[O+]
barrier: 318 ± 3 kJ/mol
reaction energy: +64 ± 3 kJ/mol

reactant: CC1=C(C(=O)F)OCOC1
product: C=C1COCO[C@@]12O[C@@H]2F
barrier: 349 ± 3 kJ/mol
reaction energy: +156 ± 3 kJ/mol

* * *

reactant: CSC(O)(O)C(N)F
product: CS.NC(F)C(=O)O
barrier: 166 ± 2 kJ/mol
reaction energy: +6 ± 2 kJ/mol

reactant: CSC(O)(O)C(N)F
product: CSC(=O)C(N)F.O
barrier: 189 ± 2 kJ/mol
reaction energy: +9 ± 2 kJ/mol

reactant: CSC(O)(O)C(N)F
product: CS.NC(F)=C(O)O
barrier: 281 ± 3 kJ/mol
reaction energy: +122 ± 2 kJ/mol

reactant: CSC(O)(O)C(N)F
product: CS/C(O)=C(/N)F.O
barrier: 288 ± 2 kJ/mol
reaction energy: +94 ± 2 kJ/mol